[R]C1=CC(=O)NC1=O with hydrogen fluoride (addition): computed barriers for 8 substituents R (gas phase, no zero-point energy; relative to separate molecules; lowest routes found; ±0.8 kcal/mol)

R = difluoromethyl: F.O=C1C=C(C(F)F)C(=O)N1 → O=C1C=C(C(F)F)C(O)(F)N1

R,barrier / kcal/mol,reaction energy / kcal/mol
difluoromethyl,32,1
methoxycarbonyl,33,-3
2-hydroxyethyl,34,-1
isopropenyl,35,3
bromo,35,1
trifluoromethyl,36,1
mercapto,37,5
cyanomethyl,38,3